Calculated relative energies of isomers, eV (gas phase, no zero-point energy; best shapes found; ±0.03 eV)

CS[C@@H]1C[C@@H](C)P(N)S1 < CSC(=S)CC(C)PN < CS/C(S)=C/C(C)PN
0.00, 1.11, 1.55

---

CCC(F)CNC(C)=O < CC(=O)CCC(F)CN < CC[C@@H](F)[C@H](N)C(C)=O < C/C(O)=C/CC(F)CN < C/C(O)=C\CC(F)CN
0.00, 0.61, 0.65, 1.05, 1.14

---

FCCC(F)c1ccncc1 < F[C@@H]1C[C@@H](F)[C@@H]2C=NCC=C12 < F[C@@H]1C[C@H](F)C2=CCN=C[C@@H]21
0.00, 0.76, 0.79

---

N=C1CCC=N1 < N#CNC1CC1 < N=C1N[C@@H]2C[C@H]12 < [NH-]C1=CCC=[NH+]1 < NC1=N[C@@H]2C[C@H]12 < N=C1[NH2+][C@@H]2[CH-][C@H]12
0.00, 0.99, 1.58, 1.79, 1.84, 4.49